Calculated reactions, lowest barriers found (electronic energies, gas phase; products apart; ±0.4 kcal/mol)

product, reaction energy, barrier (kcal/mol)

**C#CCC1=CCC1(O)OC**
C#CC/C(C=C)=C(\O)OC	-9.1	37.8
C#CCC1=CCC1=O.CO	9.8	45.4
C#CCC1=C(O)CC1.C=O	12.2	50.3
C#CC/C=C/CC(=O)OC	-31.0	56.2
C=C1C[C@]12C=C[C@]2(O)OC	9.1	59.1
C=C1CC2=CCC2(OC)O1	-11.6	71.7